Computed reactant, transition state and product (gas phase, no zero-point energy; from a machine-learned potential, ±0.8 kcal/mol)

C[C@H]1COC(=S)C[C@H]1C → C=C(C)C(C)CC(=O)S

21
reactant, positions in Å
C 0.66 -0.97 -1.82
C -0.32 -0.44 -0.79
C -0.63 -1.49 0.26
O -1.78 -1.09 1.03
C -1.79 0.17 1.48
S -3.13 0.78 2.17
C -0.49 0.91 1.34
C 0.11 0.86 -0.08
C 1.62 1.05 0.03
H 0.90 -0.20 -2.56
H 1.59 -1.29 -1.36
H 0.23 -1.82 -2.35
H -1.27 -0.24 -1.29
H -0.90 -2.44 -0.17
H 0.23 -1.64 0.93
H -0.62 1.93 1.69
H 0.21 0.42 2.02
H -0.30 1.70 -0.65
H 1.84 1.94 0.61
H 2.09 1.15 -0.94
H 2.08 0.20 0.54

21
transition state, 57.1 kcal/mol above the reactant
C -0.09 -0.45 -2.13
C -0.27 -0.43 -0.62
C -0.16 -1.67 0.07
O -1.50 -1.18 1.82
C -1.57 0.03 1.52
S -2.83 0.66 0.55
C -0.29 0.83 1.58
C 0.33 0.76 0.14
C 1.85 0.73 0.20
H -0.48 0.47 -2.56
H 0.96 -0.54 -2.40
H -0.63 -1.29 -2.57
H -1.44 -0.20 -0.52
H -0.59 -2.56 -0.36
H 0.44 -1.80 0.95
H -0.46 1.87 1.85
H 0.38 0.37 2.30
H 0.01 1.66 -0.40
H 2.22 1.59 0.76
H 2.29 0.76 -0.79
H 2.20 -0.17 0.71

21
product, 2.8 kcal/mol relative to the reactant
C 0.22 -0.72 -2.16
C 0.19 -0.80 -0.66
C 0.09 -1.97 -0.02
O -2.01 -0.88 2.33
C -1.69 0.03 1.62
S -2.97 0.88 0.71
C -0.26 0.53 1.47
C 0.29 0.53 0.05
C 1.74 1.01 0.08
H -0.64 -0.18 -2.53
H 1.11 -0.19 -2.51
H 0.22 -1.72 -2.61
H -2.20 1.83 0.16
H 0.05 -2.90 -0.58
H 0.03 -2.05 1.05
H -0.22 1.54 1.87
H 0.34 -0.11 2.12
H -0.28 1.25 -0.55
H 1.81 2.00 0.53
H 2.16 1.07 -0.92
H 2.35 0.32 0.66

Bond lengths, start to saddle to product (Å; atoms in order): C2-H13 1.09, 1.20, 3.65; C3-O4 1.44, 2.26, 3.34; S6-H13 4.06, 1.95, 1.34


C[C@@H]1C[C@](F)(CN)S1 → CC(S)C/C(F)=C/N

18
reactant, positions in Å
C -2.55 -0.62 0.88
C -1.28 -1.04 0.18
C 0.05 -0.68 0.86
C 0.74 -0.16 -0.40
F 1.55 -1.16 -0.94
C 1.58 1.09 -0.33
N 1.95 1.48 -1.68
S -0.83 -0.03 -1.30
H -3.42 -0.78 0.25
H -2.51 0.43 1.15
H -2.68 -1.21 1.80
H -1.32 -2.09 -0.11
H 0.58 -1.50 1.34
H -0.10 0.14 1.57
H 0.99 1.88 0.12
H 2.43 0.87 0.33
H 2.54 0.78 -2.10
H 2.47 2.35 -1.67

18
transition state, 60.6 kcal/mol above the reactant
C -2.62 -0.73 0.85
C -1.45 -0.45 -0.07
C -0.06 -0.63 0.70
C 1.01 -0.32 -0.21
F 1.40 -1.26 -1.04
C 1.71 0.97 -0.25
N 2.51 1.16 -1.44
S -1.49 1.14 -0.88
H -2.66 0.01 1.65
H -3.55 -0.66 0.29
H -2.55 -1.72 1.29
H -1.39 -1.20 -0.85
H -0.01 -1.66 1.05
H -0.05 0.05 1.54
H 0.87 1.70 -0.22
H 2.24 1.10 0.71
H 3.31 0.54 -1.45
H 2.86 2.11 -1.47

18
product, 1.3 kcal/mol relative to the reactant
C -2.49 -0.72 1.04
C -1.39 -0.34 0.06
C -0.01 -0.43 0.70
C 1.11 -0.23 -0.24
F 1.21 -1.22 -1.18
C 1.96 0.79 -0.32
N 2.91 0.95 -1.34
S -1.76 1.35 -0.51
H -2.48 -0.05 1.90
H -3.47 -0.67 0.58
H -2.32 -1.74 1.40
H -1.43 -1.00 -0.81
H 0.08 -1.43 1.15
H 0.07 0.30 1.50
H -0.66 1.51 -1.25
H 1.88 1.58 0.40
H 3.09 0.10 -1.85
H 3.76 1.39 -1.03

Bond lengths, start to saddle to product (Å; atoms in order): C4-S8 1.82, 2.97, 3.29; C6-H15 1.09, 1.11, 2.87; S8-H15 2.99, 2.52, 1.34


N#Cc1ccc(CC(=O)CO)cc1 → N#CC1=CCC2(C=C1)CC(=O)CO2

22
reactant, positions in Å
C -2.70 0.16 -0.79
O -1.83 -0.75 -1.44
C -2.41 0.25 0.70
O -3.13 -0.28 1.52
C -1.18 1.04 1.13
C 0.11 0.45 0.62
C 0.53 -0.80 1.08
C 1.69 -1.37 0.59
C 2.45 -0.70 -0.37
C 3.66 -1.29 -0.87
N 4.63 -1.76 -1.29
C 2.05 0.55 -0.83
C 0.88 1.12 -0.34
H -3.71 -0.24 -0.90
H -2.66 1.15 -1.24
H -0.95 -0.37 -1.47
H -1.28 2.07 0.76
H -1.18 1.07 2.22
H -0.07 -1.32 1.81
H 2.01 -2.34 0.95
H 2.64 1.07 -1.57
H 0.57 2.09 -0.69

22
transition state, 64.4 kcal/mol above the reactant
C -2.58 0.06 -0.63
O -1.28 -0.35 -0.92
C -2.57 0.59 0.80
O -3.54 0.71 1.49
C -1.16 0.97 1.25
C -0.09 0.26 0.48
C 0.48 -0.94 1.00
C 1.61 -1.47 0.47
C 2.32 -0.80 -0.58
C 3.51 -1.40 -1.12
N 4.47 -1.89 -1.54
C 1.90 0.42 -1.03
C 0.67 0.98 -0.55
H -3.30 -0.75 -0.71
H -2.91 0.88 -1.28
H -0.29 0.53 -1.30
H -1.08 2.05 1.11
H -1.07 0.76 2.32
H -0.02 -1.44 1.82
H 2.02 -2.39 0.86
H 2.47 0.95 -1.77
H 0.57 2.06 -0.57

22
product, 19.5 kcal/mol relative to the reactant
C -2.39 -0.20 -0.62
O -1.16 -0.86 -0.36
C -2.56 0.81 0.51
O -3.50 1.54 0.67
C -1.30 0.72 1.36
C -0.32 0.01 0.43
C 0.65 -0.90 1.13
C 1.82 -1.22 0.57
C 2.21 -0.65 -0.72
C 3.34 -1.21 -1.41
N 4.25 -1.68 -1.94
C 1.54 0.40 -1.24
C 0.41 1.00 -0.47
H -3.20 -0.92 -0.62
H -2.38 0.33 -1.58
H -0.30 1.49 -1.14
H -0.98 1.70 1.70
H -1.53 0.10 2.22
H 0.34 -1.36 2.06
H 2.49 -1.93 1.04
H 1.84 0.83 -2.18
H 0.83 1.80 0.17

Changing bonds at start, saddle and product (Å; atoms numbered as listed): O2-H16 0.96, 1.37, 2.62; O2-C6 3.08, 1.93, 1.45; C13-H16 2.62, 1.30, 1.09